Calculated reactions, lowest barriers found (gas phase, no zero-point energy; relative to separate molecules; products apart, ions in contact; ±3 kJ/mol)

Start: C=[N+](C)[O-].COc1ccc(CCl)cc1

| product | barrier (kJ/mol) | reaction energy (kJ/mol) | kind |
|---|---|---|---|
| COC1=C[C@@H]2ON(C)C[C@]2(CCl)C=C1 | 111 | -9 | [3+2] cycloaddition |
| COc1ccc(CCl)cc1CN(C)O | 157 | -91 | addition |

Start: CN(O)C(C)(C)CBr

| product | barrier (kJ/mol) | reaction energy (kJ/mol) | kind |
|---|---|---|---|
| CC/C(C)=[N+](/C)O.[Br-] | 209 | -11 | loss of bromide |
| C=NC(C)(C)CBr.O | 250 | -92 | loss of water |
| CC(C)(CBr)NCO | 356 | -138 |  |